Loss of hydrogen cyanide, calculated (gas phase, no zero-point energy; products apart; closed-shell steps only; ±0.6 kcal/mol)

reaction energy, barrier in kcal/mol
CC(=O)C(Cl)=C=CC=N>>C#CC(Cl)C(C)=O.C#N  14.6  48.1
C=CC(O)(F)NN=C>>C#N.C=CC(N)(O)F  -14.0  64.8
CC1(C)CC1C=N>>C#N.CC1(C)CC1  11.0  100.1
CC1(CC=N)CCO1>>C#N.CC1(C)CCO1  8.1  101.0